Easiest reactions found, calculated (gas phase, electronic energies; reactants and products apart; from a machine-learned potential)

Reactions of C#CC1(N)CN1.Cc1cc(=N)cns1

| product | barrier (kcal/mol) | reaction energy (kcal/mol) |
|---|---|---|
| CC1=S=NC=C2NC=C([C@]3(N)CN3)[C@H]21 | 35.7 ± 1.0 | -23.9 ± 1.0 |
| C=C(/N=c1/cnsc(C)c1)C1(N)CN1 | 76.7 ± 2.2 | -40.5 ± 1.0 |

Reactions of C=CC(N)CF.ON/C=C\S

| product | barrier (kcal/mol) | reaction energy (kcal/mol) |
|---|---|---|
| C[C@H]([C@@H](C=S)NO)[C@H](N)CF | 26.3 ± 0.8 | -23.1 ± 0.8 |
| N[C@H](CF)CC[C@H](S)/C=N/O | 28.5 ± 0.8 | -34.6 ± 0.8 |
| N/C(=C\CC(CS)NO)CF | 42.7 ± 0.8 | -30.8 ± 0.8 |
| NC(CF)CCON/C=C\S | 50.7 ± 0.8 | -17.0 ± 0.8 |

Reactions of C/C=C/N=C\CN

| product | barrier (kcal/mol) | reaction energy (kcal/mol) |
|---|---|---|
| CC/C=N\C=C\N | 35.8 ± 0.5 | -6.1 ± 0.5 |
| CCC1N=CCN1 | 56.2 ± 0.5 | -17.8 ± 0.5 |

Reactions of CC1CC(O)=C1F

| product | barrier (kcal/mol) | reaction energy (kcal/mol) |
|---|---|---|
| C=C(O)/C(F)=C/C | 34.2 ± 0.5 | -10.8 ± 0.5 |
| C=C(O)/C(F)=C\C | 39.9 ± 0.5 | -7.5 ± 0.5 |
| C[C@H]1CC(=O)[C@@H]1F | 68.7 ± 0.5 | -12.2 ± 0.5 |
| C[C@H]1CC(=O)[C@H]1F | 68.9 ± 0.5 | -12.2 ± 0.5 |
| CC(C)C(F)=C=O | 78.6 ± 0.6 | +0.1 ± 0.5 |

Reactions of C=C1C(=C)P1S.O[C@H]1O[C@@]1(Cl)Br

| product | barrier (kcal/mol) | reaction energy (kcal/mol) |
|---|---|---|
| C=C=C(C)P=S.O=CC(O)(Cl)Br | 31.3 ± 0.8 | -36.5 ± 0.8 |
| CC1=C(C[C@]2(O)O[C@@]2(Cl)Br)P1S | 46.6 ± 0.9 | -38.6 ± 0.8 |
| C=C1[C@H](CO[C@H]2O[C@@]2(Cl)Br)P1S | 53.6 ± 0.8 | -19.8 ± 0.8 |

Reactions of CCC(Br)OC(C)(O)O

| product | barrier (kcal/mol) | reaction energy (kcal/mol) |
|---|---|---|
| CC(=O)O.CCC(O)Br | 35.7 ± 0.6 | -0.9 ± 0.6 |
| CCC(Br)OC(C)=O.O | 38.8 ± 0.6 | -0.6 ± 0.6 |
| C=C(O)OC(Br)CC.O | 73.7 ± 0.6 | +26.1 ± 0.6 |
| C.CCC(Br)OC(=O)O | 81.7 ± 0.7 | -3.8 ± 0.6 |